[1,3] hydrogen shift, calculated barrier (gas phase, no zero-point energy; closed-shell steps only; from a machine-learned potential, ±0.7 kcal/mol)

barrier in kcal/mol
CC(=O)/C=N/OC(=O)C[SiH3]>>CC(O)=C=NOC(=O)C[SiH3]  67.1
C=NOC(=O)CC(=O)O>>C=NOC(=O)C=C(O)O  68.3
CC(=O)O/N=C/C(C)(C)C>>C=C(O)O/N=C/C(C)(C)C  73.3
CC(=O)O/N=C\C=O>>C=C(O)O/N=C\C=O  74.5
CS/C=N/OC(=O)CCF>>CS/C=N/O/C(O)=C/CF  74.9
CC(=O)O[C@H](F)C[C@H]1CO1>>C=C(O)O[C@H](F)C[C@H]1CO1  76.4